[R]C#N with 1-methoxybutadiene ([4+2] cycloaddition): computed barriers for 9 substituents R (gas phase, electronic energies; relative to separate molecules; lowest routes found; machine-learned potential, ±0.7 kcal/mol)

R = methyl: C=C/C=C/OC.CC#N → COC1C=CCN=C1C

| R | barrier relative to R = H (kcal/mol) | reaction energy (kcal/mol) |
|---|---|---|
| 4-methylphenyl | 2.9 | -15.4 |
| bromo | -3.9 | -29.0 |
| trifluoromethoxy | -6.7 | -40.4 |
| chloromethyl | -1.8 | -22.6 |
| methyl | 3.3 | -14.4 |
| chloro | -2.8 | -29.0 |
| ethynyl | -0.1 | -16.8 |
| H | 0.0 | -17.3 |
| propargyl | 1.6 | -20.5 |
(R = H: 30.8 kcal/mol)